Calculated relative energies of isomers, kcal/mol (gas phase, no zero-point energy; best shapes found; ±0.6 kcal/mol)

CC(Cl)C(=S)CCO < C/C(Cl)=C(\S)CCO < CC(O)(Cl)C1(S)CC1
0.0, 0.1, 0.3

CC(C#N)(NN)C(=N)Cl < N=C(Cl)C1(NN)CC1=N < C=C([NH-])/C(=[NH+]/N)C(=N)Cl
0.0, 34.6, 52.6

C[C@@H]1CCO[C@H]1/C=C\N < CC(/C=C\CN)CC=O < CC(/C=C/C=N)CCO < C=C[C@@H](C)[C@@H](O)/C=C\N < C=CCCO/C=C/CN
0.0, 6.9, 7.7, 10.4, 23.8

C[C@@H]1CCC[C@H]2CCN=C21 < C=NC1=C(C)CCCC1C < C=C1CCCC(C)/C1=N/C < C=N[C@@]12C[C@@H]1CCC[C@H]2C < C=CCCCC(C)=C=NC
0.0, 20.6, 21.5, 35.4, 51.1

CC(=O)C1=C(C)C(O)CCC1 < C=C(O)C1=C(C)C(O)CCC1 < C=C(O)/C(CCC)=C(\C)C=O < C/C(O)=C1/CC[C@@H]2[C@@H](O)[C@]12C
0.0, 10.3, 20.4, 23.6

C=C1[C@](C)(N)O[Si@]1(C)N < C=C1[Si@@H](N)CO[C@@]1(C)N < C=C(C(C)=N)[SiH](N)CO < C=C[SiH](N)COC(C)=N < C=C([SiH]=N)C(C)(N)OC
0.0, 35.0, 36.7, 37.8, 73.2